Loss of water, calculated (gas phase, electronic energies; products apart, ions in contact; closed-shell steps only; machine-learned potential)

barrier, reaction energy in kJ/mol
- CC1=CC(=O)C=CC1([O-])O → CC1=CC(=O)C=C=C1[O-].O: 127 ± 2, 84 ± 2
- N[C@@]1(O)CO[C@@](N)(O)C1 → N=C1CC(N)(O)CO1.O: 182 ± 3, 56 ± 3
- C[C@@H]1C[C@@H](F)CN1O → C[C@@H]1C[C@@H](F)C=N1.O: 229 ± 2, -100 ± 2
- CC(=O)C1=CO[C@@](N)(O)[C@H]1N → CC(=O)C1=COC(=N)C1N.O: 239 ± 3, 67 ± 3
- C[C@@]1(O)C[C@@H](S)N(O)C1 → CC1(O)CN=C(S)C1.O: 251 ± 3, -125 ± 3
- CC1=NC(O)OC1 → Cc1cocn1.O: 252 ± 2, 4 ± 2
- O=C=C1BCC1O → O.O=C=C1BC=C1: 254 ± 2, 99 ± 2
- COC(NO)C(C)C → COC(=N)C(C)C.O: 261 ± 2, -156 ± 2
- CN(O)C1=NCC1CNO → CN(O)C1=NCC1C=N.O: 265 ± 3, -107 ± 3
- CC(C)COCNO → CC(C)COC=N.O: 266 ± 2, -152 ± 2
- C/C=C(\C)CC(=O)N(C)O → C=NC(=O)C/C(C)=C/C.O: 289 ± 3, -60 ± 3
- C=C(CC)C(C)(O)CF → C=C(CC)C(=C)CF.O: 297 ± 3, 51 ± 3
- C=C(N)C(C)(O)C#N → C=C(N)C(=C)C#N.O: 299 ± 2, 41 ± 2
- C=C(O)SC(C)N(C)CC → C#CSC(C)N(C)CC.O: 359 ± 3, 122 ± 3
- CC(C)=C(CN)C(O)Cl → C=C(C)/C(=C/Cl)CN.O: 359 ± 3, 72 ± 3
- CN(O)C(C)(N)CF → CN1CC1(N)CF.O: 366 ± 9, -20 ± 2